Easiest reactions found, calculated (gas phase, electronic energies; products apart; closed-shell steps only; machine-learned potential)

C[C@@H](Cl)[C@@H]1CCCO1
1. C=CC1CCCO1.Cl; reaction energy 0.99 ± 0.02 eV; activation energy 2.47 ± 0.02 eV
2. C/C=C1/CCCO1.Cl; reaction energy 0.67 ± 0.02 eV; activation energy 2.52 ± 0.02 eV
3. C/C(Cl)=C/CCCO; reaction energy 0.45 ± 0.02 eV; activation energy 3.09 ± 0.02 eV
4. C=CC[C@H](O)[C@@H](C)Cl; reaction energy 0.38 ± 0.02 eV; activation energy 3.72 ± 0.02 eV
5. CC(Cl)/C=C/CCO; reaction energy 0.50 ± 0.02 eV; activation energy 3.76 ± 0.02 eV
6. CC(Cl)CCCC=O; reaction energy -0.01 ± 0.02 eV; activation energy 3.96 ± 0.09 eV


C/C=C(\Cl)C(O)O
1. C/C=C(\Cl)C=O.O; reaction energy 0.33 ± 0.02 eV; activation energy 1.97 ± 0.02 eV
2. CC[C@@]1(Cl)O[C@H]1O; reaction energy 0.50 ± 0.02 eV; activation energy 3.00 ± 0.02 eV
3. C/C=C\Cl.O=CO; reaction energy 0.08 ± 0.02 eV; activation energy 3.26 ± 0.02 eV
4. CC=C=C(O)O.Cl; reaction energy 1.48 ± 0.02 eV; activation energy 3.52 ± 0.02 eV
5. C/C=C(\Cl)C(=O)O.[H][H]; reaction energy 0.40 ± 0.02 eV; activation energy 3.58 ± 0.02 eV
6. C=C/C(Cl)=C\O.O; reaction energy 0.81 ± 0.02 eV; activation energy 3.70 ± 0.02 eV
7. C=CC(Cl)=C(O)O.[H][H]; reaction energy 1.32 ± 0.02 eV; activation energy 4.03 ± 0.02 eV